Computed reactions, easiest found (electronic energies, gas phase; reactants and products apart; closed-shell steps only; from a machine-learned potential)

Reactant: BrC1=C2CC12.CN/N=C(/F)Cl
Product: CNN1[C@](F)(Cl)[C@]12CC=C2Br
Barrier: 17 ± 3 kJ/mol
Reaction energy: -212 ± 3 kJ/mol

Reactant: BrC1=C2CC12.CN/N=C(/F)Cl
Product: CNN1[C@]2(CC=C2Br)[C@@]1(F)Cl
Barrier: 56 ± 3 kJ/mol
Reaction energy: -215 ± 3 kJ/mol

---

Reactant: Cl[C@H]1NCN2S[C@H]12
Product: C1=NCN2SC12.Cl
Barrier: 115 ± 2 kJ/mol
Reaction energy: 57 ± 2 kJ/mol

Reactant: Cl[C@H]1NCN2S[C@H]12
Product: SC1=NCNC1Cl
Barrier: 186 ± 9 kJ/mol
Reaction energy: -85 ± 2 kJ/mol

Reactant: Cl[C@H]1NCN2S[C@H]12
Product: S[C@H]1N=CN[C@@H]1Cl
Barrier: 217 ± 9 kJ/mol
Reaction energy: -101 ± 2 kJ/mol

Reactant: Cl[C@H]1NCN2S[C@H]12
Product: ClC1NCN=CS1
Barrier: 252 ± 9 kJ/mol
Reaction energy: -66 ± 2 kJ/mol

---

Reactant: CC[C@]1(O)C[C@@]1(C)CSN
Product: CC[C@]1(O)C[C@@]1(C)C=S.N
Barrier: 242 ± 3 kJ/mol
Reaction energy: 30 ± 3 kJ/mol

Reactant: CC[C@]1(O)C[C@@]1(C)CSN
Product: CCC(=O)C(C)(C)CSN
Barrier: 270 ± 9 kJ/mol
Reaction energy: -89 ± 3 kJ/mol

Reactant: CC[C@]1(O)C[C@@]1(C)CSN
Product: CC.CC1(CSN)CC1=O
Barrier: 396 ± 3 kJ/mol
Reaction energy: 110 ± 3 kJ/mol

---

Reactant: C[C@H](N)[C@@H]1ONC1=C=S
Product: C[C@H](N)[C@@H]1OC(=S)C1=N
Barrier: 98 ± 9 kJ/mol
Reaction energy: -261 ± 3 kJ/mol